Calculated barriers (gas phase, no zero-point energy; relative to separate molecules; closed-shell steps only; from a machine-learned potential)

reactant: O=[C:1]1[O:2][NH:3][C:4]1(Cl)Br
product: Cl[C:4](Br)=[NH:3].O=[C:1]=[O:2]
bonds: broken C1–C4, O2–N3
barrier: 1.43 ± 0.02 eV

reactant: O=C1O[NH:1][C:2]1(Cl)[Br:3]
product: O=C1O[N:1]=[C:2]1Cl.[BrH:3]
bonds: broken N1–H4, C2–Br3; formed Br3–H4
barrier: 1.97 ± 0.02 eV

reactant: O=C1O[NH:1][C:2]1(Br)[Cl:3]
product: O=C1O[N:1]=[C:2]1Br.[ClH:3]
bonds: broken N1–H4, C2–Cl3; formed Cl3–H4
barrier: 2.19 ± 0.02 eV

reactant: O=C1[O:1][NH:2][C:3]1(Br)[Cl:4]
product: O=C1[O:1][C:3]1(Br)[NH:2][Cl:4]
bonds: broken O1–N2, C3–Cl4; formed O1–C3, N2–Cl4
barrier: 2.31 ± 0.02 eV

reactant: C1NO[C:4](=[O:3])O1.C=[C:1]=NC=[O:2]
product: C=[C:1]1N=C[O:2][C:4]2(OCNO2)[O:3]1
bonds: formed C1–O3, O2–C4
barrier: 0.70 ± 0.03 eV

reactant: C1NO[C:4](=[O:3])O1.C=[C:1]=N[CH:2]=O
product: C=[C:1](N=[C:2]=O)[O:3][CH:4]1OCNO1
bonds: broken C2–H5; formed C1–O3, H5–C4
barrier: 1.56 ± 0.03 eV

reactant: O=C1[SiH2][CH2:4][S:3][C@@H:2](C#[CH:1])[C@@H]1S
product: O=C([SiH2][CH:4]=[S:3])C(S)[CH:2]=C=[CH2:1]
bonds: broken C2–S3, C4–H5; formed C1–H5
barrier: 1.87 ± 0.03 eV

reactant: O=C1[SiH2]CS[C@@H:2](C#[CH:1])[C@@H:3]1[SH:4]
product: O=C([SiH2]CS[CH:2]=C=[CH2:1])[CH:3]=[S:4]
bonds: broken C2–C3, S4–H5; formed C1–H5
barrier: 1.95 ± 0.03 eV

reactant: C#C[C@@H:1]1[S:2]C[SiH2]C(=O)[C@H:3]1S
product: C#C/[CH:1]=[C:3](\S)C(=O)[SiH2]C[SH:2]
bonds: broken C1–S2, C3–H4; formed S2–H4
barrier: 2.73 ± 0.03 eV

reactant: O=C1[SiH2]CS[C@@H]([C:2]#[CH:1])[C@@H]1[SH:3]
product: O=C1[SiH2]CS[C@@H]2[C@@H]1[S:3][C:2]2=[CH2:1]
bonds: broken S3–H4; formed C1–H4, C2–S3
barrier: 3.09 ± 0.09 eV

reactant: [SH:1][C@H:2]1[CH2:3][C@H:4]1[Br:5]
product: [BrH:5].[S:1]=[CH:2][CH:4]=[CH2:3]
bonds: broken S1–H6, C2–C3, C4–Br5; formed Br5–H6
barrier: 1.68 ± 0.02 eV

reactant: Br[C@@H:3]1C[C@@H:2]1[SH:1]
product: Br[CH2:3]C[CH:2]=[S:1]
bonds: broken S1–H4, C2–C3; formed C3–H4
barrier: 2.66 ± 0.02 eV

reactant: Br[C@H]1[C@@H:2]([SH:1])[CH2:3]1
product: BrC([CH:2]=[S:1])[CH3:3]
bonds: broken S1–H4, C2–C3; formed C3–H4
barrier: 2.70 ± 0.02 eV

reactant: S[C@H:1]1[CH2:2][C@H:3]1Br
product: S[C:1](=[CH2:2])[CH2:3]Br
bonds: broken C1–H4, C2–C3; formed C3–H4
barrier: 3.08 ± 0.02 eV

reactant: S[C@H]1[CH2:1][C@H:2]1[Br:3]
product: SC1[CH:1]=[CH:2]1.[BrH:3]
bonds: broken C1–H4, C2–Br3; formed Br3–H4
barrier: 3.42 ± 0.02 eV

reactant: C1[C@H:2]([SH:1])[C@@H:3]1[Br:4]
product: C1[C:2](=[S:1])[CH2:3]1.[BrH:4]
bonds: broken S1–H5, C2–H6, C3–Br4; formed C3–H6, Br4–H5
barrier: 3.57 ± 0.02 eV

reactant: N/N=C1\[CH2:1][CH:2]2[S:3][N:4]12
product: N/N=C1\[CH2:1][S:3][CH:2]=[N:4]1
bonds: broken C1–C2, S3–N4; formed C1–S3
barrier: 1.89 ± 0.09 eV

reactant: C1/C(=N\[NH2:1])[N:3]2C1[S:2]2
product: C1C(N=[NH:1])=[N:3]C1[SH:2]
bonds: broken N1–H4, S2–N3; formed S2–H4
barrier: 1.90 ± 0.09 eV

reactant: CCC(P)[CH:4]=[CH2:3].N/C([SH:1])=[N:2]/O
product: CC[C@@H](P)[C@H:4]([N:2](O)C(N)=[S:1])[CH3:3]
bonds: broken S1–H5; formed N2–C4, H5–C3
barrier: 1.19 ± 0.03 eV

reactant: CCC(P)[CH:4]=[CH2:3].N/C([SH:1])=[N:2]/O
product: CC[C@@H](P)[C@@H:4]([N:2](O)C(N)=[S:1])[CH3:3]
bonds: broken S1–H5; formed N2–C4, H5–C3
barrier: 1.43 ± 0.04 eV

reactant: S=C=C1CCC[CH:2]([F:1])[CH2:3]1
product: S=C=C1CCC[CH:2]=[CH:3]1.[FH:1]
bonds: broken F1–C2, C3–H4; formed F1–H4
barrier: 2.60 ± 0.03 eV

reactant: S=C=C1CC[CH2:3][CH:2]([F:1])C1
product: S=C=C1CC[CH:3]=[CH:2]C1.[FH:1]
bonds: broken F1–C2, C3–H4; formed F1–H4
barrier: 2.75 ± 0.03 eV

reactant: FC1CC(=[C:4]=S)[CH2:3][CH2:2][CH2:1]1
product: FC(CC(=[CH2:3])[CH:4]=S)[CH:1]=[CH2:2]
bonds: broken C1–H5, C2–C3; formed C4–H5
barrier: 3.27 ± 0.03 eV

reactant: FC1C[CH2:1]C[C:2](=[C:3]=S)C1
product: F[C@H]1C[C@H:1]2C[C@@:2]2([CH:3]=S)C1
bonds: broken C1–H4; formed C1–C2, C3–H4
barrier: 3.58 ± 0.03 eV

reactant: FC1C[CH2:1][CH2:2][C:3](=C=[S:4])C1
product: FC(C[CH:1]=[CH2:2])C[C:3]#C[SH:4]
bonds: broken C1–H5, C2–C3; formed S4–H5
barrier: 3.61 ± 0.03 eV

reactant: CC(C)[C@@H:3]([C@H:2](C)C([SiH3])=[CH2:1])[CH3:4]
product: C/[CH:2]=C(\[SiH3])[CH3:1].CC(C)[CH:3]=[CH2:4]
bonds: broken C2–C3, C4–H5; formed C1–H5
barrier: 2.59 ± 0.03 eV

reactant: C=C([SiH3])[C@@H:1](C)[C@@H:2](C)[CH:3](C)C
product: C=C([SiH3])/[C:1](C)=[CH:2]\C.C[CH2:3]C
bonds: broken C1–H4, C2–C3; formed C3–H4
barrier: 4.93 ± 0.03 eV